Isomers, calculated energies in kJ/mol (electronic energies, gas phase; best shapes found)

C/C(=N/C=O)C(O)C=O  0
CC(=N/C=O)/C(O)=C\O  22 ± 3
CC1(N=C=O)[C@@H](O)[C@@H]1O  25 ± 3
C[C@]12N=C(O)O[C@H]1[C@@H]2O  27 ± 3

CC[Si@@H](S)[C@@H]1CNCCN1  0
CC[SiH](S)/C(C)=N\CCN  12 ± 3
C=C(NCCN)[SiH](S)CC  21 ± 3

C=COCC(C=O)C(N)=O  0
C=COCO/C=C/C(N)=O  47 ± 3
C=COCO/C=C/C(=N)O  111 ± 3
C=CO[C@@H]1O[C@@H]1/C=C(/N)O  145 ± 3
C=COCOC=C=C(N)O  220 ± 3

CC(=N)C1(O)CSCN1  0
CC(=N)C1(NO)CSC1  205 ± 3
CC1(N)N(O)C12CSC2  255 ± 3
CC1=[NH+]CC1(C[S-])NO  389 ± 3
C=[S+]C/C(NO)=C(\C)[NH-]  397 ± 9

CS/C(C)=C/C#N  0
CC(=S)C(C)=C=N  65 ± 2
CSC(C)=C=C=N  143 ± 2
CNC#CC(C)=S  160 ± 2
C=C(C#CN)SC  165 ± 2

CCC1(C)CSCO1  0
CCC1COCSC1  15 ± 2
C=C(CC)CSCO  50 ± 2